Computed reactions, easiest found (gas phase, no zero-point energy; products apart; closed-shell steps only; ±0.4 kcal/mol)

reaction, reaction energy, barrier (kcal/mol)
[BH3-][O+]1CC1CC(C)=O >> BOCCCC(C)=O  -60.1  37.0
[BH3-][O+]1CC1CC(C)=O >> BOC(C)CC(C)=O  -63.1  39.4
[BH3-][O+]1CC1CC(C)=O >> [BH3-][O+](CC=C)C(C)=O  -6.2  42.9
[BH3-][O+]1CC1CC(C)=O >> [BH3-][O+]1CC1CC(=C)O  +10.1  69.3
CC/C(=C\Br)NC >> CC/C(CBr)=N\C  -2.9  56.8
OCO[C@@H](O)[C@@H]1CCO1 >> O=CC1CCO1.OCO  +17.4  49.7
OCO[C@@H](O)[C@@H]1CCO1 >> C=O.OC(O)C1CCO1  +16.8  52.4
OCO[C@@H](O)[C@@H]1CCO1 >> C=CC(O)OCO.C=O  +14.8  66.0
OCO[C@@H](O)[C@@H]1CCO1 >> C=C.O=CC(O)OCO  +10.8  66.1
OCO[C@@H](O)[C@@H]1CCO1 >> O[C@@H]1OCOCC[C@@H]1O  -17.0  72.7
OCO[C@@H](O)[C@@H]1CCO1 >> O.OCO/C=C1/CCO1  +24.3  78.1